Calculated start, saddle point and product (electronic energies, gas phase; ±0.03 eV)

C#CN(NC=C)C(=N)C=O → N=CCC=C=NC(=N)C=O ([3,3] sigmatropic shift)

Start (Å)
C -1.814 -0.972 2.062
C -0.910 -0.778 1.292
N 0.040 -0.484 0.371
N -0.012 0.796 -0.223
C -1.092 0.952 -1.114
C -1.804 2.070 -1.230
C 1.324 -1.026 0.485
N 1.631 -1.806 1.434
C 2.251 -0.699 -0.664
O 3.432 -0.922 -0.575
H -2.598 -1.166 2.750
H 0.001 1.513 0.494
H -1.253 0.090 -1.745
H -1.641 2.918 -0.580
H -2.552 2.156 -2.001
H 2.588 -2.125 1.286
H 1.798 -0.297 -1.578

Saddle point (Å), 1.01 eV above the start
C -2.023 -0.396 1.188
C -0.922 -0.819 0.830
N 0.097 -0.915 0.023
N 0.152 0.724 -0.907
C -1.147 0.971 -1.194
C -1.989 1.568 -0.303
C 1.417 -0.969 0.488
N 1.723 -1.088 1.713
C 2.430 -0.967 -0.635
O 3.610 -0.923 -0.400
H -2.962 -0.345 1.684
H 0.388 1.252 -0.063
H -1.528 0.520 -2.102
H -1.594 2.062 0.572
H -3.026 1.745 -0.552
H 2.739 -1.176 1.773
H 2.024 -1.024 -1.652

Product (Å), -1.72 eV from the start
C -1.780 0.246 0.715
C -0.888 -0.685 0.490
N -0.087 -1.558 0.174
N 0.095 2.007 -1.584
C -0.995 1.401 -1.343
C -1.839 1.515 -0.105
C 1.199 -1.634 0.752
N 1.383 -1.736 2.000
C 2.311 -1.661 -0.271
O 3.462 -1.763 0.067
H -2.469 0.099 1.535
H 0.332 2.632 -0.811
H -1.350 0.696 -2.094
H -1.505 2.367 0.492
H -2.876 1.702 -0.392
H 2.388 -1.837 2.160
H 2.008 -1.570 -1.323

Bond lengths, start to saddle to product (Å; atoms in order): N3–N4 1.41, 1.89, 3.98; C1–C6 4.48, 2.47, 1.51